Easiest reactions found, calculated (electronic energies, gas phase; reactants and products apart)

{
  "reactant": "[N-]=[N+]=CCN",
  "reactions_kj_mol": [
    {
      "product": "N#N.[CH-]1C[NH2+]1",
      "reaction_energy": 74,
      "barrier": 130,
      "error": 2,
      "type": "loss of nitrogen"
    },
    {
      "product": "C=CN.N#N",
      "reaction_energy": -218,
      "barrier": 132,
      "error": 1,
      "type": "loss of nitrogen"
    },
    {
      "product": "N=N/C=C/N",
      "reaction_energy": -19,
      "barrier": 187,
      "error": 2,
      "type": "[1,4] hydrogen shift"
    },
    {
      "product": "C1=NNNC1",
      "reaction_energy": 19,
      "barrier": 224,
      "error": 2
    },
    {
      "product": "C=C/N=N\\N",
      "reaction_energy": 57,
      "barrier": 225,
      "error": 2,
      "type": "[1,4] shift of a group"
    },
    {
      "product": "C#[N+][NH-].C=N",
      "reaction_energy": 192,
      "barrier": 230,
      "error": 2
    }
  ]
}
{
  "reactant": "C/C(Br)=N\\C1OC1=C=N",
  "reactions_kj_mol": [
    {
      "product": "C/C(Br)=N\\C=C(\\[O-])C#[NH+]",
      "reaction_energy": -30,
      "barrier": 62,
      "error": 9,
      "type": "ring opening"
    },
    {
      "product": "CC1(Br)N=CC(=O)C1=N",
      "reaction_energy": -269,
      "barrier": 133,
      "error": 9,
      "type": "[3,3] sigmatropic shift"
    },
    {
      "product": "C=C(Br)/N=C\\OC=C=N",
      "reaction_energy": -61,
      "barrier": 171,
      "error": 3
    }
  ]
}
{
  "reactant": "C=N[Si@H]1[C@H](C)[C@H]1N",
  "reactions_kj_mol": [
    {
      "product": "C=N[SiH-]C(C)C=[NH2+]",
      "reaction_energy": 29,
      "barrier": 63,
      "error": 2,
      "type": "ring opening"
    },
    {
      "product": "C=N[SiH](C=N)CC",
      "reaction_energy": -86,
      "barrier": 156,
      "error": 2
    },
    {
      "product": "C=N[SiH]1C=C1C.N",
      "reaction_energy": 47,
      "barrier": 255,
      "error": 2,
      "type": "loss of ammonia"
    },
    {
      "product": "C/N=[SiH]\\C(C)=C\\N",
      "reaction_energy": -31,
      "barrier": 277,
      "error": 2
    }
  ]
}
{
  "reactant": "CS[SiH]1C(=O)C1=C=O",
  "reactions_kj_mol": [
    {
      "product": "CS[SiH]1C2=C1C(=O)O2",
      "reaction_energy": 179,
      "barrier": 197,
      "error": 2,
      "type": "ring closure (ring of 4)"
    },
    {
      "product": "O=C1CS[SiH]2C(O)=C12",
      "reaction_energy": 50,
      "barrier": 276,
      "error": 2
    }
  ]
}
{
  "reactant": "C#CC=[N+]=[N-].CN=[N+]=[N-]",
  "reactions_kj_mol": [
    {
      "product": "Cn1cc(C=[N+]=[N-])nn1",
      "reaction_energy": -293,
      "barrier": 71,
      "error": 3,
      "type": "[3+2] cycloaddition"
    },
    {
      "product": "Cn1nncc1C=[N+]=[N-]",
      "reaction_energy": -289,
      "barrier": 77,
      "error": 3,
      "type": "[3+2] cycloaddition"
    },
    {
      "product": "C#C/C=N/N=N/C.N#N",
      "reaction_energy": -227,
      "barrier": 123,
      "error": 3
    },
    {
      "product": "C#C/C=[N+]1/N=N[N-]N1C",
      "reaction_energy": 24,
      "barrier": 144,
      "error": 3,
      "type": "[3+2] cycloaddition"
    },
    {
      "product": "C#C/C=N/C.N#N.N#N",
      "reaction_energy": -485,
      "barrier": 166,
      "error": 9,
      "type": "loss of nitrogen"
    }
  ]
}
{
  "reactant": "CC(C)(N)C#CF",
  "reactions_kj_mol": [
    {
      "product": "CC1(C)[C-]=C(F)[NH2+]1",
      "reaction_energy": 148,
      "barrier": 188,
      "error": 2,
      "type": "ring closure (ring of 4)"
    },
    {
      "product": "C/C(N)=C(\\C)[C]F",
      "reaction_energy": 7,
      "barrier": 247,
      "error": 2,
      "type": "[1,2] shift of a group"
    },
    {
      "product": "C#CF.CC(C)=N",
      "reaction_energy": 76,
      "barrier": 273,
      "error": 2
    },
    {
      "product": "C#CF.C=C(C)N",
      "reaction_energy": 92,
      "barrier": 275,
      "error": 2
    },
    {
      "product": "C=C(C)C#CF.N",
      "reaction_energy": 62,
      "barrier": 309,
      "error": 2,
      "type": "loss of ammonia"
    },
    {
      "product": "CC1(C)N/C1=C/F",
      "reaction_energy": -35,
      "barrier": 314,
      "error": 2
    }
  ]
}